Addition, calculated barrier (gas phase, no zero-point energy; relative to separate molecules; closed-shell steps only; machine-learned potential, ±3 kJ/mol)

barrier in kJ/mol
- C#N.C=CCc1ccc[nH]1 → C=CCC1=CC(C=N)C=N1: 206
- Cc1ccc[nH]1.c1c[nH]cn1 → C=C1NC=C[C@H]1[C@H]1CN=CN1: 234
- Cl.N#Cc1ccc(-c2ccc[nH]2)cc1 → N#Cc1ccc(C2(Cl)CC=CN2)cc1: 115
- C=C(O)C=C=O.CC=C=C(C)Br → C/C=C\C(C)(Br)CC(=O)C=C=O: 116
- N#CCc1ccc[nH]1.O=CO → N=C(Cc1ccc[nH]1)OC=O: 94
- CS(=O)(=O)c1ccc[nH]1.[SiH4] → CS(=O)(O[SiH3])=C1CC=CN1: 247
- BO.C=C(C)c1ccc[nH]1 → C/C(CBO)=C1\CC=CN1: 249
- C=CO.N#CCc1ccc[nH]1 → N#CCC1=CCC(CC=O)N1: 154
- P.c1c[nH]c(C2CC2)c1 → PC1CC=C(C2CC2)N1: 213
- C=CC(C)ON.O=C(Cl)C(F)Cl → C[C@@H](O/C(Cl)=C(/F)Cl)[C@H](C)ON: 171
- C=NC/C=N/O.CN/C=C/S → C=NC[C@H](NO)[C@H](C=S)NC: 86
- C#[N+][O-].c1c[nH]c(-c2cccs2)c1 → [O-]/N=C\[s+]1cccc1-c1ccc[nH]1: 96
- BO.Cc1ccc[nH]1 → CC1(BO)CC=CN1: 118
- Cc1ccc[nH]1.Oc1ccccc1 → CC1=NC=C[C@H]1[C@H]1CC=CC=C1O: 254
- C=Cc1ccc[nH]1.O → CC(O)c1ccc[nH]1: 229